Retro-[4+2] cycloaddition, calculated barrier and reaction energy (gas phase, electronic energies; products apart; closed-shell steps only; from a machine-learned potential, ±0.7 kcal/mol)

(barrier, reaction energy; kcal/mol)
COC1(C)NOCC(O)=C1C>>C=C(O)/C(C)=C(\C)OC.N=O  61  44
CC1=CNOCN1C(O)O>>C/C(C=N)=N\C(O)O.C=O  17  -11
COC1=NC(C=S)SCC1>>C=C(/N=C/C=S)OC.C=S  57  52
CC12CCNC(=N1)NO2>>C=C.Cc1nc(=N)[nH]o1  19  -34
NC1=C(N=O)[C@@H]2CO[C@H]1C2>>C=O.NC1=CCC=C1N=O  42  25
C[C@@H]1C(C=S)=NOC[C@H]1F>>C/C=C(/C=S)N=O.C=CF  67  50
C[C@@H]1C=C(Br)[C@@H](Cl)NC1>>C/C=C/C(Br)=C\Cl.C=N  70  40
CC1=C=CCNC1(F)Br>>C#C/C(C)=C(/F)Br.C=N  48  18
C[C@@H]1C(C=S)=NOC[C@H]1F>>C/C=C(\C=S)N=O.C=CF  66  51
O=C1OCC2=CC1(F)C2>>C=C1C=C(F)C1.O=C=O  21  -42
CN1N=COCO1>>C/N=N/C=O.C=O  21  -1
OCC1CON=C=C1O>>C=O.N#C/C(O)=C/CO  2  -55